Calculated reaction path (gas phase, no zero-point energy; from a machine-learned potential, ±5 kJ/mol)

C[C@@H]1NC[C@H]1S → CC1NC[CH-][SH+]1 ([1,2] shift of a group)

Reactant (Å):
C 1.075 1.309 -0.883
C 0.454 0.438 0.175
N 1.095 -0.893 0.411
C -0.262 -1.507 0.524
C -0.886 -0.262 -0.124
S -2.443 0.423 0.457
H 2.093 1.582 -0.606
H 0.498 2.225 -1.008
H 1.105 0.788 -1.840
H 0.402 0.967 1.130
H 1.515 -1.198 -0.460
H -0.540 -1.612 1.573
H -0.395 -2.460 0.018
H -1.010 -0.400 -1.198
H -2.085 0.511 1.744

Transition state (Å), 234 kJ/mol above it:
C 1.921 1.486 -0.389
C 0.738 0.737 0.110
N 0.711 -0.639 -0.098
C -0.511 -1.331 0.293
C -1.759 -0.876 -0.398
S -3.106 -0.181 0.404
H 2.837 1.231 0.156
H 1.764 2.558 -0.291
H 2.104 1.272 -1.444
H 0.235 1.066 1.010
H 1.044 -0.910 -1.012
H -0.628 -1.205 1.371
H -0.349 -2.397 0.116
H -1.911 -1.069 -1.449
H -2.473 0.169 1.532

Product (Å), at +150 kJ/mol:
C 1.081 1.714 -0.415
C 0.428 0.610 0.371
N 0.869 -0.686 0.071
C -0.213 -1.686 0.337
C -1.466 -1.210 -0.333
S -1.567 0.442 -0.082
H 2.152 1.746 -0.218
H 0.656 2.681 -0.153
H 0.933 1.555 -1.484
H 0.393 0.785 1.445
H 1.099 -0.742 -0.916
H -0.321 -1.728 1.425
H 0.110 -2.663 -0.013
H -1.666 -1.481 -1.361
H -1.871 0.574 1.234

Bond lengths, start to saddle to product (Å; atoms in order): C2-C5 1.54, 3.02, 2.72; C2-S6 2.91, 3.96, 2.05